Computed reactions, easiest found (gas phase, no zero-point energy; reactants and products apart; closed-shell steps only)

Reactant: CC(C)S.FC(Cl)=C1NN1
Product: CC(C)SC(F)=C1NN1.Cl
Barrier: 54.7 ± 0.8 kcal/mol
Reaction energy: -11.5 ± 0.7 kcal/mol

* * *

Reactant: C=N/C=N/C(C)(C)CC
Product: [CH]/N=C\NC(C)(C)CC
Barrier: 48.5 ± 0.6 kcal/mol
Reaction energy: 35.4 ± 0.6 kcal/mol

Reactant: C=N/C=N/C(C)(C)CC
Product: CC1(C)CCCN=CN1
Barrier: 64.4 ± 0.6 kcal/mol
Reaction energy: -18.4 ± 0.6 kcal/mol

* * *

Reactant: CCSO[C@@H](C)N[C@H](C)ON
Product: CC=S.C[C@H](O)N[C@H](C)ON
Barrier: 60.0 ± 0.8 kcal/mol
Reaction energy: 10.1 ± 0.8 kcal/mol

Reactant: CCSO[C@@H](C)N[C@H](C)ON
Product: CC(=O)NC(C)ON.CCS
Barrier: 71.3 ± 2.1 kcal/mol
Reaction energy: -18.6 ± 0.8 kcal/mol

Reactant: CCSO[C@@H](C)N[C@H](C)ON
Product: CCSOC(C)NC(C)=O.N
Barrier: 78.0 ± 0.8 kcal/mol
Reaction energy: -49.7 ± 0.8 kcal/mol

Reactant: CCSO[C@@H](C)N[C@H](C)ON
Product: C=CON.CCSOC(C)N
Barrier: 85.5 ± 0.8 kcal/mol
Reaction energy: 23.1 ± 0.8 kcal/mol

* * *

Reactant: C/C=C\C(F)=C/C
Product: C=C/C(F)=C\CC
Barrier: 41.2 ± 0.5 kcal/mol
Reaction energy: 0.1 ± 0.5 kcal/mol

* * *

Reactant: C=C(Cl)CC(=S)C(=C)C
Product: C[C@]12C[C@](Cl)(CC1=S)C2
Barrier: 44.2 ± 2.1 kcal/mol
Reaction energy: -11.0 ± 0.6 kcal/mol

Reactant: C=C(Cl)CC(=S)C(=C)C
Product: C=C(Cl)C1SC1=C(C)C
Barrier: 57.4 ± 2.1 kcal/mol
Reaction energy: 6.1 ± 0.6 kcal/mol

Reactant: C=C(Cl)CC(=S)C(=C)C
Product: C=C=CC(=S)C(=C)C.Cl
Barrier: 69.0 ± 0.6 kcal/mol
Reaction energy: 28.3 ± 0.6 kcal/mol

* * *

Reactant: CSC(=O)CN(C)N
Product: CS/C(O)=C/N(C)N
Barrier: 51.9 ± 0.6 kcal/mol
Reaction energy: 14.6 ± 0.6 kcal/mol

Reactant: CSC(=O)CN(C)N
Product: C/N=C/C(=O)SC.N
Barrier: 57.0 ± 0.6 kcal/mol
Reaction energy: -7.4 ± 0.6 kcal/mol

Reactant: CSC(=O)CN(C)N
Product: CN1CC(=O)N1.CS
Barrier: 58.0 ± 0.6 kcal/mol
Reaction energy: 22.1 ± 0.6 kcal/mol

Reactant: CSC(=O)CN(C)N
Product: C=C(O)SC.C=NN
Barrier: 63.1 ± 0.6 kcal/mol
Reaction energy: 30.2 ± 0.6 kcal/mol

Reactant: CSC(=O)CN(C)N
Product: COC(=S)CN(C)N
Barrier: 66.1 ± 0.6 kcal/mol
Reaction energy: 14.7 ± 0.6 kcal/mol

Reactant: CSC(=O)CN(C)N
Product: CS/C(O)=C\N(C)N
Barrier: 70.1 ± 0.6 kcal/mol
Reaction energy: 20.7 ± 0.6 kcal/mol